Loss of hydrogen sulfide: 12 computed examples (electronic energies, gas phase; products apart; closed-shell steps only; machine-learned potential)

(barrier, reaction energy; kcal/mol)
- CC(O)(S)C(=S)C=O → CC(=O)C(=S)C=O.S: 50.0 ± 0.6, +13.7 ± 0.6
- C=CC(C)(S)C(C)(C)C → C=CC(=C)C(C)(C)C.S: 58.8 ± 2.1, +18.0 ± 0.6
- CCCOC(C)(S)CO → C=C(CO)OCCC.S: 58.0 ± 0.6, +21.2 ± 0.6
- C[C@@]1(OCCl)CC=C1[C@H](N)S → CC1(OCCl)CC=C1C=N.S: 42.9 ± 0.8, +16.6 ± 0.8
- CC(CS)SCC=O → C=C(C)SCC=O.S: 74.4 ± 0.6, +17.9 ± 0.6
- C=CP(C)CCC(C)(O)S → C=CP(C)CCC(=C)O.S: 58.4 ± 0.7, +20.4 ± 0.7
- CC(S)C(N)N → C=CC(N)N.S: 71.1 ± 0.5, +24.6 ± 0.4
- C[C@@](F)(S)[C@](C)(F)Br → C=C(F)C(C)(F)Br.S: 70.4 ± 0.6, +22.8 ± 0.6
- COCCC/C(=C/N)SS → COCCCC(=S)C=N.S: 40.1 ± 0.7, +22.6 ± 0.7
- SC1CC(S)(S)CO1 → S.SC1(S)C=COC1: 59.4 ± 0.6, +20.2 ± 0.6
- C=C(C)[C@@](C)(CF)[C@](C)(F)S → C=C(C)C(C)(CF)C(=C)F.S: 66.7 ± 0.9, +20.3 ± 0.8
- CN(CC(F)=S)NPC(O)S → CN(CC(F)=S)N/P=C/O.S: 54.1 ± 0.8, +21.7 ± 0.8